Calculated reactions, lowest barriers found (electronic energies, gas phase; reactants and products apart; closed-shell steps only; ±0.02 eV)

reaction, barrier, reaction energy (eV)
CC[C@@H](C)[C@H](O)C(C)C>>CC/C(C)=C\C(C)C.O  3.22  +0.48
C=C/N=C/O.CONCN>>C=CNC(O)NCNOC  1.59  -0.51
C=C/N=C/O.CONCN>>C=C/N=C/NCNOC.O  1.78  -0.29
C=C/N=C/O.CONCN>>C/C=N/C(O)NCNOC  2.17  -0.63
C=C(COC)O[SiH2]C>>C=C(C)O[SiH2]C.C=O  2.22  +0.31
C=C(COC)O[SiH2]C>>C.C=C1CO[SiH](C)O1  3.14  -1.71
C=C(COC)O[SiH2]C>>C=C(C)O[SiH](C)OC  3.28  -1.96
C=C(COC)O[SiH2]C>>C=CCOC.C[SiH]=O  3.51  +1.28
C=C(COC)O[SiH2]C>>C#CCOC.C[SiH2]O  3.62  +1.40